Computed reactant, transition state and product (electronic energies, gas phase; ±0.6 kcal/mol)

C[C@@H]1N[C@@H](N)C(C)(C)O1 → CC(N)OC(C)(C)C=N

Reactant (Å):
C -2.06 -1.83 0.94
C -1.27 -0.60 0.60
N -1.26 -0.29 -0.83
C 0.12 0.13 -1.16
N 0.24 1.38 -1.88
C 0.83 0.17 0.21
C 2.26 -0.30 0.12
C 0.76 1.55 0.87
O 0.09 -0.78 0.97
H -3.10 -1.69 0.66
H -1.65 -2.69 0.42
H -2.02 -2.01 2.01
H -1.66 0.27 1.14
H -1.48 -1.14 -1.34
H 0.59 -0.63 -1.78
H -0.34 2.09 -1.44
H -0.13 1.26 -2.82
H 2.73 -0.29 1.10
H 2.83 0.35 -0.54
H 2.30 -1.32 -0.27
H -0.26 1.92 0.92
H 1.15 1.47 1.88
H 1.36 2.26 0.31

Transition state (Å), 56.3 kcal/mol above it:
C -2.11 -1.67 0.93
C -1.26 -0.47 0.61
N -1.21 -0.15 -0.84
C 0.27 0.20 -1.22
N 0.07 1.46 -1.81
C 0.91 0.18 0.20
C 2.30 -0.42 0.16
C 0.91 1.55 0.85
O 0.08 -0.74 0.94
H -3.15 -1.47 0.67
H -1.76 -2.54 0.37
H -2.05 -1.89 1.99
H -1.62 0.42 1.13
H -1.62 -0.87 -1.43
H 0.69 -0.62 -1.82
H -1.27 0.95 -1.29
H 0.14 1.38 -2.82
H 2.73 -0.45 1.16
H 2.94 0.19 -0.47
H 2.27 -1.43 -0.24
H -0.08 1.99 0.87
H 1.29 1.45 1.87
H 1.54 2.22 0.28

Product (Å), at +13.6 kcal/mol:
C -1.94 -1.66 1.23
C -1.31 -0.47 0.52
N -1.85 -0.20 -0.79
C 0.81 0.38 -1.55
N 1.03 1.48 -2.14
C 0.94 0.24 -0.05
C 2.33 -0.32 0.24
C 0.75 1.57 0.66
O 0.07 -0.78 0.44
H -3.01 -1.49 1.37
H -1.79 -2.55 0.64
H -1.47 -1.81 2.20
H -1.45 0.43 1.12
H -2.10 -1.06 -1.26
H 0.60 -0.56 -2.07
H -2.68 0.38 -0.74
H 0.96 1.36 -3.15
H 2.45 -0.47 1.31
H 3.10 0.37 -0.12
H 2.46 -1.28 -0.25
H -0.19 2.05 0.36
H 0.76 1.42 1.73
H 1.55 2.25 0.38

Changing bonds at start, saddle and product (Å; atoms numbered as listed): N3–C4 1.48, 1.57, 2.83; N5–H16 1.01, 1.53, 4.11; N3–H16 2.62, 1.19, 1.01